Computed activation energies (gas phase, electronic energies; from a machine-learned potential, ±2 kJ/mol)

product, barrier (kJ/mol)

# C=CC(=O)C(N)NS
CC1C(=O)C(N)[NH+]1[S-]	142
C=CC(O)(C=[NH2+])N[S-]	174
C=CC(=O)/C=N/S.N	221
C=CC(=O)C=N.NS	246
NC1NSCCC1=O	253
C=C=C(O)C(N)NS	314